Loss of water, calculated reaction energy and barrier (gas phase, electronic energies; products apart; closed-shell steps only; ±3 kJ/mol)

(reaction energy, barrier; kJ/mol)
CC(C)(C)CC(N)(O)CN | CC(C)(C)CC(=N)CN.O | 41 | 212
CCC(N)(O)CC(C)(C)C | CCC(=N)CC(C)(C)C.O | 34 | 224
NC(O)(CC1CC1)Oc1ccccc1 | N=C(CC1CC1)Oc1ccccc1.O | 40 | 227
NC(O)(CS)C(=O)O | N=C(CS)C(=O)O.O | 60 | 244
CC(=O)C(C)(N)O | CC(=N)C(C)=O.O | 56 | 243
C#CCC(N)(O)CC(C)=O | C#CC/C(N)=C/C(C)=O.O | 27 | 216